Loss of methylamine, calculated (electronic energies, gas phase; products apart; closed-shell steps only)

barrier, reaction energy in kcal/mol
C=N[C@@](N)(NC)[C@H](CC)OC | C=NC(=N)C(CC)OC.CN | 50.2 ± 0.8 | 11.2 ± 0.8
CCC(CF)C(=O)NC | CCC(=C=O)CF.CN | 79.5 ± 0.6 | 44.4 ± 0.6
CC[C@@H](CON)[C@](O)(Cl)CN | CCC(CON)C(=O)Cl.CN | 101.7 ± 0.8 | 13.4 ± 0.8
C/C(S)=C/CCCN | C=C/C=C(/C)S.CN | 86.7 ± 2.1 | 23.3 ± 0.6
CN[C@@H](O)C[C@@H](C)Cl | CC(Cl)/C=C/O.CN | 75.1 ± 0.6 | 23.5 ± 0.6
CN[C@@H](O)C[C@@H](C)Cl | CC(Cl)CC=O.CN | 41.9 ± 0.6 | 15.5 ± 0.6
C=C(N)C(NC)NNP | C=C(N)/C=N/NP.CN | 54.4 ± 0.6 | 5.3 ± 0.6